Easiest reactions found, calculated (electronic energies, gas phase; closed-shell steps only; machine-learned potential, ±3 kJ/mol)

reactant: C=C=C1N=C(N)C(=N)OC1C
product: C=c1[nH]c(=O)c(N)n/c1=C\C
reaction energy: -153 kJ/mol
barrier: 232 kJ/mol

reactant: C=C=C1N=C(N)C(=N)OC1C
product: C=C=C(/N=C(/N)C#N)C(C)O
reaction energy: 57 kJ/mol
barrier: 301 kJ/mol

reactant: C=C=C1N=C(N)C(=N)OC1C
product: C=C=C(N=C=N)C(C)OC=N
reaction energy: 106 kJ/mol
barrier: 437 kJ/mol